CS(=O)(=O)CN with 9 partners: lowest calculated barriers found (gas phase, electronic energies; relative to separate molecules; products in contact; closed-shell steps only)

barrier and reaction energy in kcal/mol
hydroxyborane → C[SH](=O)(CN)OBO   31.0 ± 0.6   15.0 ± 0.7
vinyl alcohol → CS(=O)(O)(CN)CC=O   49.6 ± 0.8   46.6 ± 0.7
ethanol → CCOS(C)(=O)(O)CN   51.5 ± 0.7   41.1 ± 0.7
water → CS(=O)(O)(O)CN   51.6 ± 0.6   36.8 ± 0.5
dimethylamine → CN(C)S(C)(=O)(O)CN   54.7 ± 0.7   51.6 ± 0.7
formonitrile oxide → C=S(=O)([O-])CN.C=[N+]=O   55.9 ± 2.1   44.4 ± 2.1
phosphine → CS(=O)(O)(P)CN   58.2 ± 0.5   51.4 ± 0.5
methyl azide → CN1N=NOS1(C)(=O)CN   59.7 ± 0.7   58.6 ± 0.7
boron trifluoride → CS(=O)(=[OH+])C(N)[B-](F)(F)F   61.2 ± 0.7   18.6 ± 0.7